Calculated reactions and barriers (electronic energies, gas phase; reactants and products apart)

C/N=C/C(=[CH2:1])[OH:2].[NH2+]=c1c([O-])nop1[C:4]#[N:3] → C/N=C/C([CH2:1][C:4](p1onc([O-])c1=[NH2+])=[NH:3])=[O:2] (addition): broken O2-H5; formed C1-C4, H5-N3; ΔE = -84 ± 4 kJ/mol, Ea = 103 ± 5 kJ/mol

C#CC(CC)(NSC)[C:1](=[NH:2])[Cl:3] → C#CC(CC)(NSC)[C:1]#[N:2].[ClH:3] (loss of hydrogen chloride): broken C1-Cl3, N2-H4; formed Cl3-H4; ΔE = 27 ± 3 kJ/mol, Ea = 186 ± 3 kJ/mol

CS[NH:4]C(C[CH3:3])(C(=N)Cl)[C:2]#[CH:1] → CS[NH+:4]1C2(C(=N)Cl)C[CH2:3][CH2:1][C-:2]21 (rearrangement): broken C3-H5; formed C1-C3, C1-H5, C2-N4; ΔE = 120 ± 3 kJ/mol, Ea = 325 ± 3 kJ/mol

CCC(NS[CH3:3])(C(=N)Cl)[C:2]#[CH:1] → CCC1(C(=N)Cl)NS[CH2:3][C:2]1=[CH2:1] (rearrangement): broken C3-H4; formed C1-H4, C2-C3; ΔE = -132 ± 3 kJ/mol, Ea = 333 ± 9 kJ/mol